Computed reactions, easiest found (electronic energies, gas phase; relative to separate molecules; closed-shell steps only; ±0.6 kcal/mol)

Reactant: C=COC.N=CCCO
Product: COC(C)/N=C\CCO
Barrier: 57 kcal/mol
Reaction energy: -15 kcal/mol

Reactant: C=COC.N=CCCO
Product: COCCOCCC=N
Barrier: 68 kcal/mol
Reaction energy: -7 kcal/mol

Reactant: C=COC.N=CCCO
Product: C[OH+][CH-]C/N=C\CCO
Barrier: 72 kcal/mol
Reaction energy: +65 kcal/mol

Reactant: C=COC.N=CCCO
Product: COCC/N=C\CCO
Barrier: 96 kcal/mol
Reaction energy: -10 kcal/mol